Calculated barriers (electronic energies, gas phase)

CC(=C=C(C(C)O)[OH:2])[NH2:1]>>CC(=C=C(C(C)O)[O-:2])[NH3+:1]
broken O2–H3; formed N1–H3
activation energy 1.40 ± 0.03 eV

CC(N)=[C:1]=C(O)C(C)[OH:2]>>CC(=[NH2+])/[CH:1]=C(\O)C(C)[O-:2]
broken O2–H3; formed C1–H3
activation energy 1.51 ± 0.03 eV

CC(N)=[C:1]=C(C(C)O)[OH:2]>>C/C(N)=[CH:1]/C(C(C)O)=[O:2]
broken O2–H3; formed C1–H3
activation energy 1.66 ± 0.03 eV

C[C:1](N)=C=[C:2](O)[CH:3](C)[OH:4]>>C[CH:1](N)C#[C:2]O.C[CH:3]=[O:4]
broken C2–C3, O4–H5; formed C1–H5
activation energy 2.47 ± 0.03 eV

CC(O)[C:2](=C=C(N)[CH3:1])[OH:3]>>CC(O)[C:2]#CC(N)=[CH2:1].[OH2:3]
broken C1–H4, C2–O3; formed O3–H4
activation energy 2.54 ± 0.03 eV

CC(N)=C=C(O)[CH:1]([CH3:2])[OH:3]>>CC(N)=C=C(O)[CH:1]=[CH2:2].[OH2:3]
broken C1–O3, C2–H4; formed O3–H4
activation energy 3.07 ± 0.03 eV

---

CC/N=N/[C@@:1]1(Br)C=C[C@H:2]1C>>CC/N=N/[C:1](Br)=C\C=[CH:2]\C
broken C1–C2
activation energy 1.49 ± 0.03 eV

CC/[N:1]=N/[C@@:2]1(Br)C=C[C@H:3]1[CH3:4]>>CC[NH:1]/N=[C:2](Br)\C=C/[CH:3]=[CH2:4]
broken C2–C3, C4–H5; formed N1–H5
activation energy 1.73 ± 0.03 eV

---

C[C:1]1(/C(N)=[CH:2]/F)C[CH2:3]1>>C[C:1]1=C(N)[CH:2](F)[CH2:3]C1
broken C1–C3; formed C2–C3
activation energy 2.33 ± 0.02 eV

C[C:1]1(/C([NH2:2])=[CH:3]/F)C[CH2:4]1>>C[C@@:1]1(C[CH3:4])C(=[NH:2])[C@H:3]1F
broken C1–C4, N2–H5; formed C1–C3, C4–H5
activation energy 3.19 ± 0.02 eV

---

C[C:3](C)(C=[CH2:4])[N:2]=C=[CH2:1]>>C[C:3](C)=C[CH2:4][CH2:1]C#[N:2]
broken N2–C3; formed C1–C4
activation energy 0.88 ± 0.03 eV

C=C[C:3](C)([N:2]=C=[CH2:1])[CH3:4]>>C([CH3:1])#[N:2].C=C[C:3](C)=[CH2:4]
broken N2–C3, C4–H5; formed C1–H5
activation energy 1.48 ± 0.03 eV

CC(C)([N:2]=C=[CH2:1])[CH:3]=[CH2:4]>>CC1(C)[N:2](C#[CH:1])[CH:3]1[CH3:4]
broken C1–H5; formed N2–C3, C4–H5
activation energy 2.18 ± 0.02 eV

C=C=[N:1][C:2](C)(C)[CH:3]=C>>C=C=[NH:1].C=[C:3]=[C:2](C)C
broken N1–C2, C3–H4; formed N1–H4
activation energy 2.82 ± 0.09 eV

CC(C)(C=[CH2:3])N=[C:2]=[CH2:1]>>CC1(C)C=[CH:3][C:2]([CH3:1])=N1
broken C3–H4; formed C1–H4, C2–C3
activation energy 3.19 ± 0.02 eV